Calculated reactions, lowest barriers found (electronic energies, gas phase; reactants and products apart; closed-shell steps only)

Reactions of C/C=C(\F)CC.CO/N=C(/S)Br
- CCC(F)(CC)N(OC)C(=S)Br: activation energy 23.4 ± 0.9 kcal/mol   ΔE -18.5 ± 0.8 kcal/mol
- CC[C@H](F)[C@@H](C)N(OC)C(=S)Br: activation energy 28.7 ± 0.8 kcal/mol   ΔE -20.2 ± 0.8 kcal/mol
- CCC(F)(CC)S/C(Br)=N/OC: activation energy 36.6 ± 0.9 kcal/mol   ΔE -21.7 ± 0.9 kcal/mol
- CC[C@H](F)[C@@H](C)S/C(Br)=N/OC: activation energy 45.7 ± 0.8 kcal/mol   ΔE -23.0 ± 0.8 kcal/mol
- Br.CC/C(F)=C(C)\C(S)=N/OC: activation energy 48.7 ± 0.9 kcal/mol   ΔE -8.7 ± 0.8 kcal/mol

Reactions of CC(C)OC1CCN1
- C1=NCC1.CC(C)O: activation energy 57.1 ± 0.6 kcal/mol   ΔE 17.1 ± 0.6 kcal/mol
- C=COC(C)C.C=N: activation energy 58.5 ± 2.1 kcal/mol   ΔE 16.0 ± 0.6 kcal/mol
- C=C.CC(C)OC=N: activation energy 60.7 ± 2.1 kcal/mol   ΔE 3.0 ± 0.6 kcal/mol
- C1=CNC1.CC(C)O: activation energy 63.6 ± 0.6 kcal/mol   ΔE 25.8 ± 0.6 kcal/mol

Reactions of C/N=C1\SCN2NN12.CC1CC(=S)C1
- C/N=C1\SCN2N(C(=S)CC(C)C)N12: activation energy 71.2 ± 1.1 kcal/mol   ΔE -28.6 ± 1.0 kcal/mol

Reactions of C=C=CCOCOC
- C=CC=C.COC=O: activation energy 45.6 ± 0.3 kcal/mol   ΔE -25.8 ± 0.3 kcal/mol
- C=CC(=C)OC.C=O: activation energy 55.6 ± 0.3 kcal/mol   ΔE -3.9 ± 0.3 kcal/mol
- C=C=C=C.COCO: activation energy 73.9 ± 0.3 kcal/mol   ΔE 22.4 ± 0.4 kcal/mol
- C=C=CC=O.COC: activation energy 78.0 ± 0.3 kcal/mol   ΔE 7.7 ± 0.3 kcal/mol

Reactions of O=C=C1N[C@H]2C[C@@]12F
- [O-]C1=C2[NH+]=CC2(F)C1: activation energy 47.0 ± 0.6 kcal/mol   ΔE 13.9 ± 0.6 kcal/mol
- O=C1[C@@H]2N1[C@H]1C[C@]12F: activation energy 59.5 ± 0.6 kcal/mol   ΔE 0.0 ± 0.6 kcal/mol
- O=Cc1[nH]ccc1F: activation energy 75.0 ± 2.1 kcal/mol   ΔE -75.3 ± 0.6 kcal/mol

Reactions of C/C=C(\Cl)N(N)C(C)C
- C=CC.CC/C(Cl)=N/N: activation energy 49.2 ± 0.7 kcal/mol   ΔE 5.8 ± 0.6 kcal/mol
- C/C=C(/N)N(Cl)C(C)C: activation energy 68.9 ± 0.6 kcal/mol   ΔE -0.4 ± 0.6 kcal/mol